Isomers by computed energy, kcal/mol (electronic energies, gas phase; best shapes found; ±0.8 kcal/mol)

C[C@H]1C[C@@H]2O[C@H](C1)SS2  0
C[C@@H]1C=CO[C@H](SS)C1  8
C[C@@H]1C=CO[C@@H]1CSS  13
CC(/C=C/SS)CC=O  14

C/N=C1C=C(F)/C(=C(/N)Cl)S/1  0
C=NC(=S)/C=C(F)\C=C(\N)Cl  21
C=NC(=S)/C=C(F)/C=C(/N)Cl  22
CN1C(=S)C1/C(F)=C\C(=N)Cl  41
CN1C(=S)C1C(F)=C=C(N)Cl  62